Isomers by computed energy, kcal/mol (gas phase, no zero-point energy; best shapes found; ±0.6 kcal/mol)

CC[SiH](OC)C(=C=O)C(C)=O  0
C=C(O)C(=C=O)[SiH](CC)OC  16
CC[SiH](OC)C1=C(O)CC1=O  17
CC[Si@H](OC)[C@H]1C(=O)C=C1O  23
CC[Si@H]1OC[C@]2(O)CC(=O)[C@@H]12  29

---

N#CCBr  0
[C-]#[N+]CBr  23
BrC1C=N1  40
[CH2-][N+]#CBr  49

---

C=C1CC(=O)N=C1N  0
C=C1CC1(N)N=C=O  45
N#COCC1=C(N)C1  77

---

C1CCSCC1  0
CC1CCCS1  0
C/C=C/CCS  18
C=CCCCS  21
C[C@H]1C[C@H]1CS  26

---

CS(=O)(=O)C(Cl)CBr  0
CS(=O)(=O)CC(Cl)Br  0
CS(=O)(O)=C(Cl)CBr  41
C=S(=O)(O)C(Cl)CBr  45

---

CCN=C=NN=C=O  0
O=C=NNC1=NCC1  2
C/C=N\C1=NN1C=O  28
CC1N=C1/N=N\C=O  43